Lowest calculated barriers found (electronic energies, gas phase; reactants and products apart; ±0.6 kcal/mol)

CC(C)(N)C(Cl)C=O
- CC(C)=N.O/C=C/Cl: Ea = 39.3 kcal/mol; ΔE = +28.1 kcal/mol
- C=C(C)N.O/C=C/Cl: Ea = 46.8 kcal/mol; ΔE = +31.9 kcal/mol
- CC1(C)N[C@@H](O)[C@@H]1Cl: Ea = 48.5 kcal/mol; ΔE = +8.8 kcal/mol
- C[C@@H](C=O)[C@](C)(N)Cl: Ea = 55.1 kcal/mol; ΔE = -5.2 kcal/mol
- CC(C)=C(Cl)C=O.N: Ea = 57.4 kcal/mol; ΔE = +14.4 kcal/mol  (loss of ammonia)
- CC(C)(N)/C(Cl)=C\O: Ea = 71.9 kcal/mol; ΔE = +4.2 kcal/mol  ([1,3] hydrogen shift)
- CC(C)(N)C=C=O.Cl: Ea = 77.7 kcal/mol; ΔE = +16.9 kcal/mol  (loss of hydrogen chloride)

C=C(C)C.FC1C=N1
- C=C(C)C[C@@H]1N[C@H]1F: Ea = 22.1 kcal/mol; ΔE = -29.3 kcal/mol  (addition)
- C=C(C)CN1CC1F: Ea = 32.7 kcal/mol; ΔE = -23.2 kcal/mol  (addition)
- CC(C)(C)C1N=C1F: Ea = 37.7 kcal/mol; ΔE = -22.8 kcal/mol  (addition)
- CC(C)(C)N1C=C1F: Ea = 50.8 kcal/mol; ΔE = +19.9 kcal/mol  (addition)